Computed activation energies (gas phase, electronic energies; closed-shell steps only)

CCO[C@H](C)[N:1]1C[C@@H:2]1[NH2:3]>>CCOC(C)[NH:1]C[CH:2]=[NH:3]
broken N1–C2, N3–H4; formed N1–H4
barrier 58 ± 1 kcal/mol

CCO[C@H](C)[N:1]1[CH2:2][C@@H:3]1N>>CCOC(C)/[N:1]=[C:3](\N)[CH3:2]
broken N1–C2, C3–H4; formed C2–H4
barrier 64 ± 2 kcal/mol

CC[O:1][C@H:2](C)[N:3]1[C@@H](N)[CH2:4]1>>CC[O:1][CH2:4]C(N)/[N:3]=[CH:2]\C
broken O1–C2, N3–C4; formed O1–C4
barrier 68 ± 1 kcal/mol